Isomers, calculated energies in kJ/mol (gas phase, electronic energies; best shapes found; machine-learned potential)

isomer,energy
CCC#CC1=NSCC(=O)O1,0
C=C=C(C)C1=NSC(=O)CO1,14 ± 3
CCC#CC1=NSC(=O)CO1,36 ± 3
CCC#CC1=NSC(O)=CO1,121 ± 3
CC=C=C=C1NSC(=O)CO1,128 ± 3
O=C1COC(=C=C2CC2)NS1,186 ± 3
CCC1=C=C(N=S)OCC1=O,209 ± 9
CCC=C=C1N=[S+]C([O-])=CO1,252 ± 9

isomer,energy
C=C1CCC(C)/C1=C/Br,0
C=C(C#CBr)CCCC,150 ± 3
CC[C@@H]1C[C@]1(C)C#CBr,172 ± 3
CC[C@@H]1C[C@@]1(C)C#CBr,178 ± 3